Isomers by computed energy, eV (electronic energies, gas phase; best shapes found; ±0.02 eV)

C=C(CSC)C(C)=S < CSC/C=C\C(C)=S < CSCC1=CC1(C)S
0.00, 0.10, 1.48